Lowest calculated barriers found (gas phase, electronic energies; reactants and products apart; machine-learned potential)

{
  "reactant": "CC1(Br)C=C1N=C=O",
  "reactions_kcal_mol": [
    {
      "product": "CC1=CC/1=N/C(=O)Br",
      "reaction_energy": 0.8,
      "barrier": 15.6,
      "error": 0.6,
      "type": "[1,5] shift of a group"
    },
    {
      "product": "C#CC(C)(Br)N=C=O",
      "reaction_energy": -9.1,
      "barrier": 68.7,
      "error": 2.1
    },
    {
      "product": "CC(=O)/N=C1C=C/1Br",
      "reaction_energy": 12.1,
      "barrier": 85.6,
      "error": 0.6,
      "type": "[1,5] shift of a group"
    }
  ]
}

---

{
  "reactant": "C=CCC=N.CS",
  "reactions_kcal_mol": [
    {
      "product": "C=CCC(N)SC",
      "reaction_energy": -19.9,
      "barrier": 27.6,
      "error": 0.5,
      "type": "addition"
    },
    {
      "product": "CSCCCC=N",
      "reaction_energy": -23.1,
      "barrier": 53.5,
      "error": 0.5,
      "type": "addition"
    }
  ]
}

---

{
  "reactant": "C#CC=N.C=CC(=C)OC",
  "reactions_kcal_mol": [
    {
      "product": "COC1=CCC=C(C=N)C1",
      "reaction_energy": -65.5,
      "barrier": 23.1,
      "error": 0.7,
      "type": "[4+2] cycloaddition"
    },
    {
      "product": "C#CC1CC(OC)=CCN1",
      "reaction_energy": -28.2,
      "barrier": 25.9,
      "error": 0.7,
      "type": "[4+2] cycloaddition"
    },
    {
      "product": "C#CC1CC=C(OC)CN1",
      "reaction_energy": -31.6,
      "barrier": 26.1,
      "error": 0.7,
      "type": "[4+2] cycloaddition"
    },
    {
      "product": "C=C(OC)C(C)C=C=C=N",
      "reaction_energy": -19.7,
      "barrier": 35.9,
      "error": 0.7,
      "type": "addition"
    }
  ]
}

---

{
  "reactant": "CS(=O)C=N.c1ccoc1",
  "reactions_kcal_mol": [
    {
      "product": "CS(=O)C1NC2C=CC1O2",
      "reaction_energy": -2.9,
      "barrier": 21.7,
      "error": 0.7,
      "type": "[4+2] cycloaddition"
    },
    {
      "product": "CS(=O)/C=N\\C1C=CCO1",
      "reaction_energy": -0.2,
      "barrier": 58.6,
      "error": 0.7,
      "type": "addition"
    },
    {
      "product": "C[S+](O)[CH-]Nc1ccco1",
      "reaction_energy": 10.3,
      "barrier": 60.2,
      "error": 0.7,
      "type": "addition"
    },
    {
      "product": "CSC=N.O=C/C=C\\C=O",
      "reaction_energy": -8.4,
      "barrier": 64.7,
      "error": 0.7
    }
  ]
}